Substituent effects on [R]COS(=O)(=O)OC, computed (gas phase, electronic energies; closed-shell steps only; lowest routes found; machine-learned potential, ±3 kJ/mol)

R = methoxycarbonyl: COC(=O)COS(=O)(=O)OC → COC(=O)COS1(=O)(O)CO1

| R | barrier (kJ/mol) | reaction energy (kJ/mol) |
|---|---|---|
| fluoro | 354 | 247 |
| mercapto | 342 | 244 |
| methoxycarbonyl | 373 | 272 |
| formyl | 346 | 249 |
| dihydroxyboryl | 349 | 264 |